Loss of hydrogen bromide: 12 computed examples (gas phase, electronic energies; products apart; closed-shell steps only; ±3 kJ/mol)

(barrier, reaction energy; kJ/mol)
CO[C@](Cl)(Br)N[C@H]1CO1 → Br.CO/C(Cl)=N\C1CO1: 73, 52
C#CC(Br)(C#CO)CC → Br.C#CC(=C=C=O)CC: 141, -21
CC#CC(O)(Br)CC → Br.CC#C/C(O)=C/C: 143, 68
CC#CC(O)(Br)CC → Br.C=C=C=C(O)CC: 163, 111
C=N/C(SC)=C(\Br)NC → Br.C=NC(=C=NC)SC: 166, 103
C=CNSC(C)(Br)C#CC → Br.C=C=C=C(C)SNC=C: 171, 106
CC(=C=CBr)CN → Br.C#C/C(C)=C/N: 186, 52
CNP(Br)CC=O → Br.CN/P=C/C=O: 202, 155
C#CC(OC)C(=O)Br → Br.C#CC(=C=O)OC: 204, 139
C[C@H]1N=CC[C@@H]1Br → Br.CC1C=CC=N1: 221, 68
C[C@]12OC(=S)C[C@H](Br)[C@H]1O2 → Br.C[C@]12OC(=S)C=C[C@H]1O2: 229, 73
C=C(Br)/C(C)=C(/C)CO → Br.C#C/C(C)=C(/C)CO: 234, 122